Computed reactions, easiest found (gas phase, no zero-point energy; products apart, ions in contact; ±3 kJ/mol)

reactant: CC[C@@H](CCO)[C@H](Br)NN
product: CCC(/C=[NH+]\N)CCO.[Br-]
barrier: 84 kJ/mol
reaction energy: 26 kJ/mol

reactant: CC[C@@H](CCO)[C@H](Br)NN
product: C=C[C@H](CC)[C@H](Br)NN.O
barrier: 326 kJ/mol
reaction energy: 45 kJ/mol